Hydrogen shift, calculated (gas phase, no zero-point energy; closed-shell steps only; from a machine-learned potential, ±0.6 kcal/mol)

reaction energy in kcal/mol
BrNC1CNOP1>>BrNC1C[NH2+]O[P-]1  35.7
OC1OPNCN1O>>OC1OP[N-]C[NH+]1O  38.6
CC1=C(SN)P[SiH](C)O1>>CC1=C(SN)[P-][SiH](C)[OH+]1  50.0
C[C@@H]1NC/C(=N/O)[C@H]1P>>CC1[NH2+]CC([N-]O)=C1P  42.0
C=CC(OC=N)c1ccc(Cl)cc1>>C=C/C(OC=N)=C1/C=CC(Cl)=CC1  26.5
C=CC(OC=N)c1ccc(N)cc1>>C=C/C(OC=N)=C1/C=CC(N)=CC1  26.5